Calculated reactions (electronic energies, gas phase; relative to separate molecules; closed-shell steps only)

Reactant: CC#CO/C(NC)=C(/C)CS
Product: CC=C=O.CN=C=C(C)CS
Barrier: 1.24 ± 0.03 eV

Reactant: CC#CO/C(NC)=C(/C)CS
Product: C=C(CS)C1(NC)O/C1=C\C
Barrier: 2.68 ± 0.03 eV

Reactant: CC#CO/C(NC)=C(/C)CS
Product: CC#CO[C@@H](NC)[C@@]1(C)CS1
Barrier: 2.72 ± 0.09 eV

* * *

Reactant: CCNN(C)CC(C)CC
Product: C.C=NN(C)CC(C)CC
Barrier: 3.99 ± 0.09 eV

Reactant: CCNN(C)CC(C)CC
Product: C.C=C(C)CN(C)NCC
Barrier: 4.26 ± 0.09 eV

* * *

Reactant: CO/C(C=O)=C(\C)N
Product: CO/C(=C/O)C(C)=N
Barrier: 0.41 ± 0.02 eV

* * *

Reactant: C=C(F)C=N.C[C@@H](P)[C@H](O)S
Product: C/C(F)=C\NP[C@H](C)[C@H](O)S
Barrier: 1.65 ± 0.09 eV

Reactant: C=C(F)C=N.C[C@@H](P)[C@H](O)S
Product: C[C@@H](P)[C@H](O)SC[C@H](F)C=N
Barrier: 2.66 ± 0.03 eV

* * *

Reactant: C=C1CCNC/C1=C/C
Product: C=CC1=C(C)CCNC1
Barrier: 1.67 ± 0.03 eV

Reactant: C=C1CCNC/C1=C/C
Product: C=NC/C(=C/C)C(=C)C
Barrier: 2.63 ± 0.03 eV

Reactant: C=C1CCNC/C1=C/C
Product: C=C(CC)C(=C)CC=N
Barrier: 3.04 ± 0.03 eV

Reactant: C=C1CCNC/C1=C/C
Product: C/C=C1/CN[C@@H]2C[C@]12C
Barrier: 3.47 ± 0.09 eV

Reactant: C=C1CCNC/C1=C/C
Product: C=C1CCN2CC12CC
Barrier: 3.67 ± 0.03 eV

* * *

Reactant: C=C(C)/C(C=O)=N/C(C)(O)Br
Product: Br.C=C(C)/C(C=O)=N/C(C)=O
Barrier: 1.18 ± 0.03 eV

Reactant: C=C(C)/C(C=O)=N/C(C)(O)Br
Product: C=C(C)C(Br)(C=O)NC(C)=O
Barrier: 1.70 ± 0.03 eV

Reactant: C=C(C)/C(C=O)=N/C(C)(O)Br
Product: C.C=C(C)/C(C=O)=N/C(=O)Br
Barrier: 3.85 ± 0.03 eV

* * *

Reactant: C/C=C/NN.COC1CCN1
Product: CO[C@@H]1CCN1[C@H](C)CNN
Barrier: 3.47 ± 0.03 eV

* * *

Reactant: CS/C=N/C(C)=C=O
Product: CSC1N=C(C)C1=O
Barrier: 1.15 ± 0.02 eV

Reactant: CS/C=N/C(C)=C=O
Product: C[S+]=C=N/C(C)=C/[O-]
Barrier: 1.62 ± 0.03 eV

Reactant: CS/C=N/C(C)=C=O
Product: CC#CO.CSC#N
Barrier: 2.66 ± 0.02 eV

Reactant: CS/C=N/C(C)=C=O
Product: C/C(C=O)=N/C1CS1
Barrier: 3.11 ± 0.03 eV